Lowest calculated barriers found (gas phase, no zero-point energy; reactants and products apart; closed-shell steps only; from a machine-learned potential)

reactant: C=C1C2=NC12.OC1CCON1
product: [C-]#[N+]/C=C(/C)OC1CCON1
reaction energy: -3.35 ± 0.03 eV
barrier: 2.38 ± 0.03 eV

reactant: OCC(F)Cl
product: Cl.FC1CO1
reaction energy: 1.20 ± 0.02 eV
barrier: 2.73 ± 0.02 eV

reactant: OCC(F)Cl
product: Cl.O/C=C/F
reaction energy: 0.98 ± 0.02 eV
barrier: 2.77 ± 0.02 eV

reactant: OCC(F)Cl
product: Cl.O/C=C\F
reaction energy: 0.79 ± 0.02 eV
barrier: 2.80 ± 0.02 eV

reactant: OCC(F)Cl
product: Cl.O=CCF
reaction energy: 0.53 ± 0.02 eV
barrier: 2.81 ± 0.02 eV

reactant: OCC(F)Cl
product: OC(F)CCl
reaction energy: -0.34 ± 0.02 eV
barrier: 2.90 ± 0.02 eV

reactant: OCC(F)Cl
product: ClC1CO1.F
reaction energy: 1.16 ± 0.02 eV
barrier: 3.06 ± 0.02 eV

reactant: OCC(F)Cl
product: F.O/C=C\Cl
reaction energy: 0.42 ± 0.02 eV
barrier: 3.06 ± 0.02 eV

reactant: OCC(F)Cl
product: F.O/C=C/Cl
reaction energy: 0.62 ± 0.02 eV
barrier: 3.08 ± 0.02 eV

reactant: OCC(F)Cl
product: C=C(F)Cl.O
reaction energy: 0.67 ± 0.02 eV
barrier: 3.50 ± 0.02 eV

reactant: OCC(F)Cl
product: OC(Cl)CF
reaction energy: -0.04 ± 0.02 eV
barrier: 3.53 ± 0.02 eV

reactant: C=C=C1C=NCCC1Br
product: C=CC1=CN=CCC1Br
reaction energy: -0.64 ± 0.03 eV
barrier: 2.76 ± 0.03 eV

reactant: C=C=C1C=NCCC1Br
product: C=C=C=CN=C.C=CBr
reaction energy: 2.68 ± 0.03 eV
barrier: 3.33 ± 0.03 eV

reactant: C=C=C1C=NCCC1Br
product: C#CC1=CNCCC1Br
reaction energy: 0.02 ± 0.03 eV
barrier: 3.97 ± 0.03 eV

reactant: CN/C(C)=C1/NCNC1C
product: C/N=C(\C)[C@H]1NCN[C@H]1C
reaction energy: -0.13 ± 0.03 eV
barrier: 2.59 ± 0.03 eV

reactant: CN/C(C)=C1/NCNC1C
product: C=N/C(=C(\C)NC)C(C)N
reaction energy: 0.37 ± 0.03 eV
barrier: 2.65 ± 0.03 eV

reactant: CN/C(C)=C1/NCNC1C
product: C=N[C@H](C)C(=N)[C@@H](C)NC
reaction energy: 0.20 ± 0.03 eV
barrier: 2.95 ± 0.03 eV

reactant: CN/C(C)=C1/NCNC1C
product: C=C(NC)C(=N)C(C)NC
reaction energy: 0.09 ± 0.03 eV
barrier: 2.97 ± 0.09 eV